[1,5] hydrogen shift: 6 computed examples (electronic energies, gas phase; closed-shell steps only; machine-learned potential)

barrier in kcal/mol
CC(=O)NCC(=O)/C=C(\O)B(O)O>>CC(=O)NC/C(O)=C/C(=O)B(O)O  5.8 ± 0.9
CC(=O)/C=C(/O)NC(C)=O>>CC(=O)/N=C(O)/C=C(/C)O  5.3 ± 0.7
CSCC(=O)/C=C(/O)Cl>>CSC/C(O)=C\C(=O)Cl  67.6 ± 0.7
O=CCC(=O)C=C(O)O>>O=CC/C(O)=C/C(=O)O  2.8 ± 0.4
CC(=O)/C=C(\O)C#N>>C/C(O)=C/C(=O)C#N  4.0 ± 0.6
O=C(/C=C\O)CCF>>O=C/C=C(\O)CCF  3.9 ± 0.6